Isomers, calculated energies in kcal/mol (electronic energies, gas phase; best shapes found; ±0.6 kcal/mol)

C=CC(C)(F)CCl < C=C(C)C(F)CCl < CCC/C(F)=C/Cl < C[C@@H]1C[C@@]1(F)CCl
0.0, 1.5, 2.4, 8.7

---

O=C=NC#CO[SiH2]CO < O=C=NC1[C]O[SiH2]CO1 < O=CN=C=C1O[SiH]1CO
0.0, 15.3, 17.6

---

CC[Si@@H]1OC=N[C@@H]1C < CC[SiH]1OCN=C1C < CC[SiH2]/C(C)=N\C=O < CC/[SiH]=C(C)\N=C/O
0.0, 1.8, 37.8, 61.9

---

C[C@@H]1C[C@@H]2[C@@H]3C[Si@H]1O[C@H]23 < C[C@@H]1C[C@@H](C=O)C=C[SiH2]1 < C[C@@H]1C[C@H]2CO[C@H]2C=[SiH]1 < C=CCC(C=O)CC=[SiH2]
0.0, 22.5, 62.5, 69.2